Calculated reactions, lowest barriers found (gas phase, electronic energies; relative to the pair in contact; products in contact; machine-learned potential)

reactant: C=CB(O)O.O=[N+]=O
product: C=C[N+](=O)[O-].OB=[OH+]
barrier: 6 ± 2 kJ/mol
reaction energy: -50 ± 2 kJ/mol

reactant: C=CB(O)O.O=[N+]=O
product: C=CB(O)O[N+](=O)O
barrier: 129 ± 2 kJ/mol
reaction energy: +13 ± 2 kJ/mol

reactant: C=CCC(C)=O.O=[N+]=O
product: CC(=[OH+])/C=C\CON=O
barrier: 94 ± 3 kJ/mol
reaction energy: -163 ± 3 kJ/mol

reactant: C=CCl.C=[OH+]
product: OCC[CH+]Cl
barrier: 28 ± 2 kJ/mol
reaction energy: -22 ± 2 kJ/mol

reactant: C=CCl.C=[OH+]
product: CC(Cl)C=[OH+]
barrier: 240 ± 1 kJ/mol
reaction energy: -123 ± 2 kJ/mol

reactant: C=C.C=[OH+]
product: CCC=[OH+]
barrier: 19 ± 1 kJ/mol
reaction energy: -136 ± 1 kJ/mol

reactant: C=C.C=[OH+]
product: C1C[OH+]C1
barrier: 45 ± 1 kJ/mol
reaction energy: -64 ± 1 kJ/mol

reactant: C=C.C=[OH+]
product: [H][H].[OH+]=C1CC1
barrier: 170 ± 1 kJ/mol
reaction energy: +111 ± 1 kJ/mol

reactant: C=C.C[C+](C)C
product: C[C+](C)C(C)C
barrier: 42 ± 1 kJ/mol
reaction energy: -99 ± 1 kJ/mol

reactant: C=C.C[C+](C)C
product: CCC[C+](C)C
barrier: 66 ± 1 kJ/mol
reaction energy: -95 ± 1 kJ/mol

reactant: C=C.C[C+](C)C
product: [CH2+]CCC(C)C
barrier: 75 ± 1 kJ/mol
reaction energy: +9 ± 1 kJ/mol